[R]CC(=O)Cl with furan ([4+2] cycloaddition): computed barriers for 7 substituents R (electronic energies, gas phase; relative to separate molecules; lowest routes found; ±3 kJ/mol)

R = fluoromethyl: O=C(Cl)CCF.c1ccoc1 → FCC[C@@]1(Cl)O[C@H]2C=C[C@@H]1O2

barrier, kJ/mol
O=C(O)CC(=O)Cl.c1ccoc1 → O=C(O)C[C@@]1(Cl)O[C@H]2C=C[C@@H]1O2: 103
O=C(Cl)CC(F)(F)F.c1ccoc1 → FC(F)(F)C[C@@]1(Cl)O[C@H]2C=C[C@@H]1O2: 121
COCC(=O)Cl.c1ccoc1 → COC[C@@]1(Cl)O[C@H]2C=C[C@@H]1O2: 122
O=C(Cl)CCF.c1ccoc1 → FCC[C@@]1(Cl)O[C@H]2C=C[C@@H]1O2: 125
O=C(Cl)C[SiH3].c1ccoc1 → [SiH3]C[C@@]1(Cl)O[C@H]2C=C[C@@H]1O2: 131
COCCC(=O)Cl.c1ccoc1 → COCC[C@@]1(Cl)O[C@H]2C=C[C@@H]1O2: 133
CCCC(=O)Cl.c1ccoc1 → CCC[C@@]1(Cl)O[C@H]2C=C[C@@H]1O2: 134